Isomers, calculated energies in kcal/mol (gas phase, electronic energies; best shapes found; ±0.6 kcal/mol)

| isomer | energy |
|---|---|
| CC[C@@](Cl)(S/C=N/N)[C@@H](C)N | 0.0 |
| CC[C@@](Cl)(SCN=N)[C@@H](C)N | 4.3 |
| CC[C@@]1(Cl)SCNNN[C@@H]1C | 13.9 |

---

| isomer | energy |
|---|---|
| CCNCCC(C)S | 0.0 |
| CCNCCCSC | 2.9 |
| CCN(C)CCCS | 7.1 |

---

| isomer | energy |
|---|---|
| CC1(C)S/C1=C/N | 0.0 |
| CC(C)(S)C=C=N | 0.9 |
| CC(C)=C=C(N)S | 7.8 |
| CC(C)(S)C#CN | 13.7 |
| CC1(C)SC1[C]N | 18.1 |

---

| isomer | energy |
|---|---|
| CN(C)N1COCC1=N | 0.0 |
| CC1=NOCN1N(C)C | 25.4 |
| C=C1NOCN1N(C)C | 44.9 |